Easiest reactions found, calculated (electronic energies, gas phase; reactants and products apart; closed-shell steps only; machine-learned potential, ±0.6 kcal/mol)

O=C1SCCN(O)C1=O
  O=C1SCC[NH+]([O-])C1=O   Ea = 64.1 kcal/mol; ΔE 34.8 kcal/mol
  O.O=C1N=CCSC1=O   Ea = 70.2 kcal/mol; ΔE -13.1 kcal/mol
  O=CC(=O)N(O)CC=S   Ea = 72.0 kcal/mol; ΔE 27.6 kcal/mol
  O=C=C(O)SC/C=N/O   Ea = 73.3 kcal/mol; ΔE 38.5 kcal/mol
  O=CC(=O)SC/C=N/O   Ea = 78.2 kcal/mol; ΔE 20.0 kcal/mol

C[SiH2]C(=S)Cl.O=CC1NCN1
  C[SiH](OCC1NCN1)C(=S)Cl   Ea = 26.9 kcal/mol; ΔE -47.2 kcal/mol
  CC(O[SiH2]C(=S)Cl)C1NCN1   Ea = 51.0 kcal/mol; ΔE -43.0 kcal/mol

CSB(C)C1OC=C1C
  CS[B-]1(C)C=C(C)C=[O+]1   Ea = 26.3 kcal/mol; ΔE -32.9 kcal/mol
  CSB(C)/C=C(\C)C=O   Ea = 26.7 kcal/mol; ΔE -29.0 kcal/mol
  C#CC.CSB(C)C=O   Ea = 79.6 kcal/mol; ΔE 20.8 kcal/mol

C1C2NPON12.NC(F)N=C=O
  N[C@H](F)NC(=O)N1PON2C[C@@H]21   Ea = 32.9 kcal/mol; ΔE -22.5 kcal/mol

N=CSN(CO)C(F)=S
  C=O.N=CS/N=C(\F)S   Ea = 32.9 kcal/mol; ΔE 26.6 kcal/mol
  OC/N=C(\F)SNC=S   Ea = 44.2 kcal/mol; ΔE 3.8 kcal/mol
  OC/N=C(/F)SNC=S   Ea = 45.4 kcal/mol; ΔE 3.5 kcal/mol
  C=O.[NH2+]=CS/N=C(/F)[S-]   Ea = 48.7 kcal/mol; ΔE 25.0 kcal/mol
  OC/[NH+]=C/S/N=C(/F)[S-]   Ea = 57.9 kcal/mol; ΔE 5.8 kcal/mol
  N=C=S.OC/N=C(/F)S   Ea = 58.4 kcal/mol; ΔE 2.9 kcal/mol
  C=O.N=CSNC(F)=S   Ea = 65.0 kcal/mol; ΔE 19.3 kcal/mol

C=C(S)C1=COCC1
  SC1=C2CCOC2C1   Ea = 43.2 kcal/mol; ΔE 23.8 kcal/mol
  CC(=S)C1=COCC1   Ea = 50.4 kcal/mol; ΔE -8.5 kcal/mol
  S=C1C[C@H]2OCC[C@@H]12   Ea = 52.1 kcal/mol; ΔE 4.2 kcal/mol
  C=C(S)/C(C=O)=C/C   Ea = 67.3 kcal/mol; ΔE 2.6 kcal/mol

C/C=C1/CC(=S)NC1=O
  C/C=C1/CC(S)=NC1=O   Ea = 44.4 kcal/mol; ΔE 15.6 kcal/mol
  C/C=C1/CC(=S)N=C1O   Ea = 53.8 kcal/mol; ΔE 17.9 kcal/mol
  C/C=C1/C=C([S-])[NH2+]C1=O   Ea = 86.2 kcal/mol; ΔE 39.9 kcal/mol
  C/C=C/CC(=S)N=C=O   Ea = 100.3 kcal/mol; ΔE 23.7 kcal/mol

COCO.NOC(F)SBr
  COCNOC(F)SBr.O   Ea = 77.1 kcal/mol; ΔE -3.3 kcal/mol
  COCOC(F)SBr.[NH3+][O-]   Ea = 81.1 kcal/mol; ΔE 30.1 kcal/mol